Computed reactions, easiest found (electronic energies, gas phase; products apart)

**C=C(Cl)CC(S)=C(C)C**

| product | barrier (kJ/mol) | reaction energy (kJ/mol) | kind |
|---|---|---|---|
| CC(C)=C1CC(C)(Cl)S1 | 181 ± 9 | -30 ± 3 |  |
| C=C(C)[C@]1(S)C[C@@]1(C)Cl | 197 ± 3 | 38 ± 3 |  |
| CC1(C)CC(Cl)CC1=S | 210 ± 9 | -88 ± 3 |  |
| C=C(C)[C@@]1(S)C[C@H](Cl)C1 | 246 ± 3 | 21 ± 3 |  |
| C#CCC(S)=C(C)C.Cl | 299 ± 3 | 141 ± 3 | loss of hydrogen chloride |
| C=C=CC(S)=C(C)C.Cl | 302 ± 3 | 115 ± 3 | loss of hydrogen chloride |

---

**CC(=S)C(N)C(C)(C)O**

| product | barrier (kJ/mol) | reaction energy (kJ/mol) | kind |
|---|---|---|---|
| C/C(S)=C\N.CC(C)=O | 139 ± 3 | 53 ± 3 | loss of acetone |
| C/C(S)=C(\N)C(C)(C)O | 255 ± 3 | 15 ± 3 | [1,3] hydrogen shift |
| CC(C)(O)[C@H]1N[C@@]1(C)S | 261 ± 9 | 58 ± 3 |  |
| CC(=S)C(N)=C(C)C.O | 271 ± 3 | 50 ± 3 | loss of water |
| C=C(C)C(N)C(C)=S.O | 297 ± 3 | 73 ± 3 | loss of water |

---

**C=C=C(Cl)C1CC=C1O**

| product | barrier (kJ/mol) | reaction energy (kJ/mol) | kind |
|---|---|---|---|
| C=C=C(Cl)/C=C(\O)C=C | 138 ± 3 | -48 ± 3 | ring opening |
| C=C/C(Cl)=C/CC=C=O | 138 ± 3 | -115 ± 3 |  |
| C=C=C(Cl)/C=C(/O)C=C | 161 ± 3 | -34 ± 3 | ring opening |
| C#C[C@]1(Cl)[C@@H]2CC[C@@]21O | 227 ± 3 | 48 ± 3 |  |
| C=C=C(Cl)CCC=C=O | 316 ± 3 | -47 ± 3 |  |

---

**C#CC(=O)C(=S)SC**

| product | barrier (kJ/mol) | reaction energy (kJ/mol) | kind |
|---|---|---|---|
| C#C/C(O)=C(\[S-])[S+]=C | 202 ± 9 | 191 ± 9 | [1,5] hydrogen shift |
| C#CC(O)=C=S.C=S | 242 ± 2 | 201 ± 2 |  |
| C=C=C([O-])C(=S)[S+]=C | 246 ± 9 | 219 ± 9 | [1,6] hydrogen shift |

---

**CC(N)(OO)C(=O)[SiH3]**

| product | barrier (kJ/mol) | reaction energy (kJ/mol) | kind |
|---|---|---|---|
| CC(N)=O.O[SiH3].[C-]#[O+] | 125 ± 2 | -382 ± 2 |  |
| C[C@]1(N)OO[C@]1(O)[SiH3] | 200 ± 2 | 31 ± 2 |  |
| CC(N)(OO)C(O)=[SiH2] | 278 ± 2 | 119 ± 2 | [1,3] hydrogen shift |

---

**CC1=C(O)C(C)SN1**

| product | barrier (kJ/mol) | reaction energy (kJ/mol) | kind |
|---|---|---|---|
| C/C=C(O)\C(C)=[NH+]/[S-] | 144 ± 2 | 48 ± 2 | ring opening |
| CC(=N)[C@]1(O)S[C@@H]1C | 169 ± 9 | -13 ± 2 | [1,3] shift of a group |
| CCSNC(C)=C=O | 364 ± 3 | 66 ± 2 |  |